Easiest reactions found, calculated (gas phase, no zero-point energy; relative to the pair in contact; machine-learned potential, ±0.8 kcal/mol)

CC#[O+].O/C=C/B(O)O
→ CC(=O)[OH+]B(O)/C=C/O: ΔE -3.8 kcal/mol, barrier 2.5 kcal/mol  (addition)
→ CC(=[OH+])O/C=C/B(O)O: ΔE -18.9 kcal/mol, barrier 29.2 kcal/mol  (addition)

C=[NH2+].Cc1ccc(/C=C\O)cc1
→ CC1=C[C@@H]2C[NH2+][C@H]1C=C2/C=C\O: ΔE 3.6 kcal/mol, barrier 14.7 kcal/mol  ([4+2] cycloaddition)
→ CC1=C[C@@H]2[NH2+]C[C@H]1C=C2/C=C\O: ΔE 1.5 kcal/mol, barrier 17.4 kcal/mol  ([4+2] cycloaddition)
→ C[C@]12C=C[C@](/C=C\O)(C=C1)C[NH2+]2: ΔE 8.6 kcal/mol, barrier 19.9 kcal/mol  ([4+2] cycloaddition)
→ Cc1ccc(/C=C\OC[NH3+])cc1: ΔE -4.7 kcal/mol, barrier 31.2 kcal/mol  (addition)